Calculated reactions (gas phase, no zero-point energy; reactants and products apart)

C[C:1](OCOO)=[O:2].[O+](=[CH2:3])[O-:4]>>C[C:1]1(OCOO)[O:2][CH2:3]O[O:4]1
formed C1-O4, O2-C3
reaction energy -38.8 ± 0.4 kcal/mol   barrier 0.8 ± 0.4 kcal/mol

C[C:1](OCOO)=[O:2].[O+](=[CH2:3])[O-:4]>>C[C:1]1(OCOO)[O:2][O:4]O[CH2:3]1
formed C1-C3, O2-O4
reaction energy +15.5 ± 0.4 kcal/mol   barrier 30.9 ± 0.4 kcal/mol


C(C[NH2:1])N[CH:2]=[S:3]>>C1C[NH:1][CH:2]([SH:3])N1
broken N1-H4; formed N1-C2, S3-H4
reaction energy +9.7 ± 0.4 kcal/mol   barrier 35.5 ± 0.4 kcal/mol

NCC[NH:1]C=[S:2]>>NCC/[N:1]=C/[SH:2]
broken N1-H3; formed S2-H3
reaction energy +13.1 ± 0.4 kcal/mol   barrier 41.1 ± 0.4 kcal/mol

C(C[NH2:1])N[CH:2]=[S:3]>>C1C[NH:1][S:3][CH2:2]N1
broken N1-H4; formed N1-S3, C2-H4
reaction energy +12.9 ± 0.4 kcal/mol   barrier 78.5 ± 0.5 kcal/mol

S=CN[CH2:3][CH2:2][NH2:1]>>S=CN[CH3:3].[NH:1]=[CH2:2]
broken N1-H4, C2-C3; formed C3-H4
reaction energy +25.0 ± 0.4 kcal/mol   barrier 80.7 ± 2.0 kcal/mol

S=[CH:2]NCC[NH2:1]>>S=[C:2]1NCC[NH:1]1.[H:3][H:4]
broken N1-H3, C2-H4; formed N1-C2, H3-H4
reaction energy +11.2 ± 0.4 kcal/mol   barrier 85.7 ± 0.4 kcal/mol

N[CH2:1][CH2:2][NH:3]C=S>>N[CH:1]=[CH2:2].S=C[NH2:3]
broken C1-H4, C2-N3; formed N3-H4
reaction energy +18.1 ± 0.4 kcal/mol   barrier 90.8 ± 0.4 kcal/mol